Isomers, calculated energies in kcal/mol (gas phase, electronic energies; best shapes found; from a machine-learned potential, ±0.6 kcal/mol)

C=C1CC=C1C(=O)S  0
C=C1CC=C1C(O)=S  0
C=C1CCC12SC2=O  5
C=C=C(C=C)C(O)=S  9
CC1=CC=C1C(O)=S  29